Computed reactions and barriers (electronic energies, gas phase; reactants and products apart; machine-learned potential)

reactant: N=[C:1]=NC(N1OO1)=[O:2].O=[C:3]=[C:4]=NO
product: N=[C:1]1N=C(N2OO2)[O:2][C:3](=O)/[C:4]1=N/O
bonds: formed C1-C4, O2-C3
reaction energy: -57.7 ± 0.9 kcal/mol
barrier: 4.3 ± 0.9 kcal/mol

reactant: O=C(N=[C:2]=[NH:1])N1OO1.O=[C:3]=C=[N:4][OH:5]
product: O=C(/N=[C:2](/[NH:1][C:3](=O)C#[N:4])[OH:5])N1OO1
bonds: broken N4-O5; formed N1-C3, C2-O5
reaction energy: -108.4 ± 0.9 kcal/mol
barrier: 18.8 ± 0.9 kcal/mol

reactant: N=[C:1]=NC(N1OO1)=[O:2].ON=C=[C:4]=[O:3]
product: N=[C:1]1N=C(N2OO2)[O:2][C:4](=C=NO)[O:3]1
bonds: formed C1-O3, O2-C4
reaction energy: -8.0 ± 0.9 kcal/mol
barrier: 19.5 ± 0.9 kcal/mol

reactant: C[C:1]1([CH:2]2[CH2:3][CH2:4]2)C[C:5]12C=CC(=[NH2+])C=C2
product: C[CH:1]1C[C:5]2(C=CC(=[NH2+])C=C2)[CH2:4][C:2]1=[CH2:3]
bonds: broken C1-C5, C2-H6, C3-C4; formed C1-H6, C4-C5
reaction energy: -17.3 ± 0.9 kcal/mol
barrier: 43.9 ± 0.9 kcal/mol

reactant: F[C@H]1N[C@H]1[OH:1].NC(O)C[CH:3]=[CH2:2]
product: N[C@@H](O)C[C@@H:3]([O:1][C@@H]1N[C@@H]1F)[CH3:2]
bonds: broken O1-H4; formed O1-C3, H4-C2
reaction energy: -16.9 ± 0.8 kcal/mol
barrier: 53.4 ± 0.8 kcal/mol

reactant: C[C:1]1(Cl)C=N[CH2:2]1
product: C/[C:1](Cl)=C\N=[CH2:2]
bonds: broken C1-C2
reaction energy: -6.8 ± 0.4 kcal/mol
barrier: 34.8 ± 0.4 kcal/mol

reactant: C[C:1]1(Cl)C=N[CH2:2]1
product: C/[C:1](Cl)=C/N=[CH2:2]
bonds: broken C1-C2
reaction energy: -5.2 ± 0.4 kcal/mol
barrier: 43.1 ± 0.4 kcal/mol

reactant: C[C:1]1(Cl)[CH:2]=[N:3][CH2:4]1
product: C[C:1](Cl)=[CH2:4].[CH:2]#[N:3]
bonds: broken C1-C2, N3-C4
reaction energy: -1.7 ± 0.4 kcal/mol
barrier: 52.9 ± 2.0 kcal/mol

reactant: C[C:1]1([Cl:2])C=[N:3][CH2:4]1
product: C[C:1]1([CH2:4][Cl:2])C=[N:3]1
bonds: broken C1-Cl2, N3-C4; formed C1-N3, Cl2-C4
reaction energy: +12.0 ± 0.4 kcal/mol
barrier: 57.3 ± 2.0 kcal/mol

reactant: C1=NC[C:2]1([CH3:1])[Cl:3]
product: C1=NC[C:2]1=[CH2:1].[ClH:3]
bonds: broken C1-H4, C2-Cl3; formed Cl3-H4
reaction energy: +20.5 ± 0.4 kcal/mol
barrier: 58.1 ± 0.4 kcal/mol

reactant: C[C:1]1([Cl:2])C=[N:3]C1
product: C[C:1]1=C[N:3]([Cl:2])C1
bonds: broken C1-Cl2; formed Cl2-N3
reaction energy: +28.9 ± 0.4 kcal/mol
barrier: 67.3 ± 2.0 kcal/mol

reactant: CC[C:1](C(C[NH2:3])OC)=[O:2]
product: CC[C@:1]1([OH:2])[C@@H](OC)C[NH:3]1
bonds: broken N3-H4; formed C1-N3, O2-H4
reaction energy: +12.4 ± 0.6 kcal/mol
barrier: 54.7 ± 0.7 kcal/mol

reactant: CCC(=O)[CH:1](OC)[CH2:2][NH2:3]
product: CCC(=O)[C:1](OC)=[CH2:2].[NH3:3]
bonds: broken C1-H4, C2-N3; formed N3-H4
reaction energy: +8.4 ± 0.6 kcal/mol
barrier: 61.7 ± 0.6 kcal/mol

reactant: CCC(=[O:1])[CH:2](CN)[O:3][CH3:4]
product: CC/C([OH:1])=[CH:2]\CN.[O:3]=[CH2:4]
bonds: broken C2-O3, C4-H5; formed O1-H5
reaction energy: +21.4 ± 0.6 kcal/mol
barrier: 61.8 ± 0.6 kcal/mol

reactant: C=C(C)[C:1](C#N)([OH:2])[Cl:3]
product: C=C(C)[C:1](C#N)=[O:2].[ClH:3]
bonds: broken C1-Cl3, O2-H4; formed Cl3-H4
reaction energy: +2.6 ± 0.6 kcal/mol
barrier: 32.9 ± 0.6 kcal/mol

reactant: C=C(C)[C:1](Cl)([OH:2])[C:3]#[N:4]
product: C=C(C)[C:1](Cl)=[O:2].[C-:3]#[NH+:4]
bonds: broken C1-C3, O2-H5; formed N4-H5
reaction energy: +17.4 ± 0.6 kcal/mol
barrier: 59.4 ± 0.6 kcal/mol

reactant: C=C(C(O)(Cl)C#[N:2])[CH3:1]
product: C=C1C(O)(Cl)[C][NH:2][CH2:1]1
bonds: broken C1-H3; formed C1-N2, N2-H3
reaction energy: +31.0 ± 0.6 kcal/mol
barrier: 84.0 ± 2.1 kcal/mol

reactant: C[C:2](=[CH2:1])[C:3](O)(Cl)C#[N:4]
product: C[C:2]#[CH:1].O[C:3](Cl)=C=[NH:4]
bonds: broken C1-H5, C2-C3; formed N4-H5
reaction energy: +68.1 ± 0.6 kcal/mol
barrier: 85.2 ± 0.6 kcal/mol

reactant: C=[C:1]([CH3:2])[C:3](O)(Cl)C#[N:4]
product: C=[C:1]=[CH2:2].O[C:3](Cl)=C=[NH:4]
bonds: broken C1-C3, C2-H5; formed N4-H5
reaction energy: +69.5 ± 0.6 kcal/mol
barrier: 86.8 ± 0.6 kcal/mol